Loss of hydrogen: 6 computed examples (gas phase, electronic energies; products apart; closed-shell steps only; machine-learned potential, ±0.02 eV)

barrier, reaction energy in eV
CCCN([SiH3])CC → CCN1CCC[SiH2]1.[H][H]: 3.34, 0.46
CCC/C(C)=C(\O)CBr → CC/C=C(/C)C(=O)CBr.[H][H]: 2.73, 1.15
BNNC(=C)CF → C=C(CF)N1BN1.[H][H]: 3.03, 1.94
CCB(NC=O)OC → CCB(N=C=O)OC.[H][H]: 3.90, 0.88
C=C(OC)[SiH2]N → C=C1OC[SiH]1N.[H][H]: 3.46, 1.25
CC/N=C(\O)CCC(O)(F)F → C/C=N\C(=O)CCC(O)(F)F.[H][H]: 2.64, 1.28